Isomers, calculated energies in kcal/mol (electronic energies, gas phase; best shapes found; ±0.7 kcal/mol)

| isomer | energy |
|---|---|
| C=C=C1CSC=C1N=C | 0 |
| C#CC1=C(N=C)CSC1 | 1 |
| C1=CCN=C2CSCC=12 | 10 |
| C#CC(=C)/C(=C\S)N=C | 20 |

| isomer | energy |
|---|---|
| C[C@H]1CCS[C@@](C)(O)C1=O | 0 |
| C=CSC(C)(O)C(=O)CC | 21 |
| C/C=C1\OCCSC1(C)O | 24 |
| C/C=C(\OCCS)C(C)=O | 30 |
| C=C/C(OCCS)=C(\C)O | 41 |
| C=CO/C(=C\C)C(C)(O)S | 43 |

| isomer | energy |
|---|---|
| CS(=O)(=O)C=[N+]=[N-] | 0 |
| CS(=O)(O)=C=[N+]=[N-] | 37 |
| CN=[N+]=CS(=O)[O-] | 37 |
| C=S(=O)(O)C=[N+]=[N-] | 47 |

| isomer | energy |
|---|---|
| CC(C)C1C=CNC1=O | 0 |
| CC(C)C/C=C\N=C=O | 11 |
| CC(C)C1C=CN=C1O | 12 |
| CC(C)C1=C(O)N=CC1 | 16 |
| CC(C)C1C=NC(O)=C1 | 18 |
| CC(C)C1=CC=NC1O | 21 |
| CC(C)C1(O)C=CC=N1 | 22 |

| isomer | energy |
|---|---|
| C[C@H]1CC(=N)C(C)(C)[C@@H]1C | 0 |
| C[C@H]1C=CC(C)(C)[C@H](N)C1 | 6 |
| CC(C)=C1CC(C)CCN1 | 9 |
| C=CC(C)CC(=N)C(C)C | 21 |
| C=CC(C)CC(N)=C(C)C | 24 |

| isomer | energy |
|---|---|
| C=CN(C)C(=N/C)/C(C)=C\O | 0 |
| C=N[C@]1(/C(C)=C\O)[C@H](C)N1C | 13 |
| C=N[C@]1([C@@H](C)C=O)[C@H](C)N1C | 14 |